Loss of methanethiol, calculated (electronic energies, gas phase; products apart; closed-shell steps only; from a machine-learned potential)

(barrier, reaction energy; kJ/mol)
CSC(C)C(S)=C=N → C=CC(S)=C=N.CS: 266 ± 9, 96 ± 2
SCOCc1ccc(Cl)cc1 → CS.O=Cc1ccc(Cl)cc1: 327 ± 3, 8 ± 3
CSC(C)OCS → C=COCS.CS: 277 ± 2, 108 ± 2
CSCOCC(C)(C)C → CS.[CH2-]/[O+]=C/C(C)(C)C: 325 ± 3, 318 ± 3
CS[C@@](C)(N)C[C@@H](F)N(N)S → C/C(N)=C/C(F)N(N)S.CS: 250 ± 3, 78 ± 3
CSCOCCN → C1COCN1.CS: 277 ± 2, 38 ± 2
CS[C@@](C)(N)C[C@@H](F)N(N)S → CC(=N)CC(F)N(N)S.CS: 205 ± 3, 96 ± 3
FCOCS → CS.O=CF: 312 ± 2, -15 ± 2
CSC(N)(C[SiH2]O)C(C)=O → CC(=O)C(=N)C[SiH2]O.CS: 233 ± 9, 61 ± 3
NC/C(S)=C(/O)CS → CS.NCC(S)=C=O: 393 ± 2, 88 ± 2